Computed reactions, easiest found (gas phase, electronic energies; products apart, ions in contact; closed-shell steps only; machine-learned potential)

# FC1=C[C@@H]2N[C@H]12

| product | barrier (kJ/mol) | reaction energy (kJ/mol) | kind |
|---|---|---|---|
| Fc1cc[nH]c1 | 142 ± 9 | -277 ± 2 | ring opening |
| F[C@]12C=N[C@H]1C2 | 257 ± 2 | -11 ± 2 |  |
| F/C=C/C1C=N1 | 259 ± 2 | -53 ± 2 |  |
| C=C(F)C1C=N1 | 280 ± 2 | -66 ± 2 |  |

# CCNN(C)S

| product | barrier (kJ/mol) | reaction energy (kJ/mol) | kind |
|---|---|---|---|
| CC[NH2+]N(C)[S-] | 124 ± 2 | 84 ± 2 | [1,3] hydrogen shift |
| CC/[NH+]=N\C.[SH-] | 162 ± 9 | 109 ± 2 | dissociation |
| C=NS.CCN | 285 ± 2 | -20 ± 2 |  |
| CC/N=N/C.S | 331 ± 2 | -5 ± 2 | loss of hydrogen sulfide |

# BN[C@@H](F)[C@@]1(Cl)C[C@@H]1N

| product | barrier (kJ/mol) | reaction energy (kJ/mol) | kind |
|---|---|---|---|
| BNC(F)C(=C)C=N.Cl | 122 ± 3 | 22 ± 3 | loss of hydrogen chloride |
| B/N=C\[C@@]1(Cl)C[C@@H]1N.F | 232 ± 3 | 85 ± 3 | loss of hydrogen fluoride |
| BN=C[C@@]1(Cl)C[C@@H]1N.F | 232 ± 3 | 85 ± 3 | loss of hydrogen fluoride |
| BN[C@@H](F)C1=C[C@@H]1N.Cl | 336 ± 3 | 175 ± 3 | loss of hydrogen chloride |

# N#CC1=CNCC(Cl)C1

| product | barrier (kJ/mol) | reaction energy (kJ/mol) | kind |
|---|---|---|---|
| Cl.N#CC1=CNC=CC1 | 252 ± 3 | 59 ± 3 | loss of hydrogen chloride |
| Cl.N#CC1=CNCC=C1 | 254 ± 3 | 73 ± 3 | loss of hydrogen chloride |
| N#C[C@@H]1C[C@]2(Cl)CN[C@H]12 | 361 ± 3 | 159 ± 3 |  |
| N=C=C1C=NCC(Cl)C1 | 452 ± 3 | 103 ± 3 | [1,5] hydrogen shift |
| C=N/C=C(/C#N)CCCl | 463 ± 3 | 94 ± 3 |  |

# C[C@@H]1C2=C(C=O)[C@@H]21

| product | barrier (kJ/mol) | reaction energy (kJ/mol) | kind |
|---|---|---|---|
| O=CC1=C[C@@H]2C[C@H]12 | 139 ± 1 | -131 ± 1 |  |
| C/C=C1C=C\1C=O | 174 ± 1 | -74 ± 1 | ring opening |
| CC1C2=C1C2=CO | 299 ± 9 | 154 ± 1 | [1,5] hydrogen shift |

# C[C@@H]1[SiH2][C@@H]1F

| product | barrier (kJ/mol) | reaction energy (kJ/mol) | kind |
|---|---|---|---|
| C=CC(F)[SiH3] | 172 ± 1 | -46 ± 1 |  |
| C/C([SiH3])=C\F | 206 ± 1 | -83 ± 1 |  |
| C1[C@H]2[SiH2][C@H]12.F | 367 ± 2 | 57 ± 2 | loss of hydrogen fluoride |